Calculated barriers (electronic energies, gas phase; from a machine-learned potential, ±0.6 kcal/mol)

product, barrier (kcal/mol)

CNCC1=CC(C)C1=O
C/C=C/C(=C=O)CNC	29.4  (ring opening)
C/C=C\C(=C=O)CNC	33.2  (ring opening)
C=C1C=C(C)C1=O.CN	70.6  (loss of methylamine)
CNCC1=CC(C)=C1O	95.4  ([1,3] hydrogen shift)